Reactions found by calculation (electronic energies, gas phase; products in contact; closed-shell steps only; from a machine-learned potential)

reactant: CC[P:1]1C=C[C@H](C)[C@@H:2]1[OH:3]
product: CC[PH:1]/C=C\C(C)[CH:2]=[O:3]
bonds: broken P1-C2, O3-H4; formed P1-H4
barrier: 207 ± 3 kJ/mol
reaction energy: 53 ± 3 kJ/mol

reactant: CC[P:1]1C=[CH:2][C@H](C)[C@@H:3]1[OH:4]
product: CC/[P:1]=C/[CH2:2]C(C)[CH:3]=[O:4]
bonds: broken P1-C3, O4-H5; formed C2-H5
barrier: 234 ± 3 kJ/mol
reaction energy: 47 ± 3 kJ/mol

reactant: CCP1C=C[C@H:1](C)[C@@H:2]1[OH:3]
product: CCP(/C=C\[CH2:1]C)[CH:2]=[O:3]
bonds: broken C1-C2, O3-H4; formed C1-H4
barrier: 368 ± 3 kJ/mol
reaction energy: 41 ± 3 kJ/mol

reactant: C=C(Br)C[SiH2:3]C(=C(C)C)[C:2]#[CH:1]
product: C=C(Br)C[SiH:3]1C(=C(C)C)[C:2]1=[CH2:1]
bonds: broken Si3-H4; formed C1-H4, C2-Si3
barrier: 241 ± 9 kJ/mol
reaction energy: 35 ± 3 kJ/mol

reactant: C#CC([SiH2:1]CC(=C)Br)=[C:2](C)C
product: C#C/C(=[SiH:1]\CC(=C)Br)[CH:2](C)C
bonds: broken Si1-H3; formed C2-H3
barrier: 297 ± 3 kJ/mol
reaction energy: 85 ± 3 kJ/mol

reactant: C[O+]=C1C=C[C:4]2(C=C1)[C:1](C)([Br:3])[CH2:2]2
product: C[O+]=C1C=C[C:4](=[C:1](C)[CH2:2][Br:3])C=C1
bonds: broken C1-Br3, C2-C4; formed C2-Br3
barrier: 123 ± 4 kJ/mol
reaction energy: -60 ± 4 kJ/mol

reactant: C[O+]=C1C=C[C:3]2(C=C1)C[C:2]2(Br)[CH3:1]
product: C[O+]=C1C=C[C:3]2(C=C1)C[CH:2](Br)[CH2:1]2
bonds: broken C1-H4, C2-C3; formed C1-C3, C2-H4
barrier: 198 ± 9 kJ/mol
reaction energy: 23 ± 4 kJ/mol

reactant: C[O+]=[C:3]1C=C[C:2]2(C=C1)C[C:1]2(C)Br
product: CO[C:3]12C=C[C+:2](C=C1)C[C:1]2(C)Br
bonds: broken C1-C2; formed C1-C3
barrier: 329 ± 4 kJ/mol
reaction energy: 278 ± 4 kJ/mol

reactant: C[O+]=C1C=C[C:3]2(C[C:2]2(Br)[CH3:1])[CH:4]=C1
product: COC1=C[C:4]2=[C:3](C=C1)C[C+:2]2Br.[CH4:1]
bonds: broken C1-C2, C2-C3, C4-H5; formed C1-H5, C2-C4
barrier: 508 ± 9 kJ/mol
reaction energy: 118 ± 4 kJ/mol